Computed reactant, transition state and product (gas phase, electronic energies; ±1.4 kcal/mol)

CSP(Cl)C(C)=C=C=C=S → C/C(C=C=C=S)=P/Cl.C=S

Start (Å)
C 2.1 1.0 0.3
S 1.3 1.5 1.8
P -0.2 0.0 2.1
Cl 0.9 -1.8 2.0
C -1.0 0.1 0.5
C -1.9 1.2 0.3
C -0.8 -0.9 -0.4
C -0.6 -1.8 -1.3
C -0.4 -2.7 -2.1
S -0.1 -3.9 -3.2
H 2.5 -0.0 0.3
H 2.9 1.7 0.1
H 1.4 1.1 -0.6
H -1.4 2.2 0.3
H -2.4 1.2 -0.7
H -2.7 1.3 1.0

Saddle point (Å), 43.4 kcal/mol above the start
C 2.4 0.5 0.7
S 1.5 1.5 1.7
P -0.2 0.3 2.2
Cl 0.7 -1.5 2.6
C -0.8 0.2 0.6
C -2.2 0.7 0.3
C 0.0 -0.3 -0.5
C -0.3 -0.8 -1.7
C -0.3 -1.3 -2.8
S -0.4 -1.9 -4.3
H 2.7 -0.5 1.0
H 3.0 0.9 -0.1
H 1.1 -0.1 -0.2
H -2.2 1.7 -0.1
H -2.7 0.0 -0.4
H -2.8 0.7 1.2

Product (Å), +30.3 kcal/mol from the start
C 2.7 1.1 0.7
S 1.6 2.0 1.3
P -0.7 -0.4 2.4
Cl 1.0 -1.6 2.6
C -0.9 -0.4 0.7
C -2.1 0.5 0.3
C -0.1 -1.0 -0.3
C -0.3 -0.9 -1.6
C -0.6 -0.7 -2.8
S -0.9 -0.5 -4.4
H 3.3 0.4 1.4
H 3.0 1.1 -0.3
H 0.7 -1.6 0.0
H -1.7 1.3 -0.4
H -2.8 -0.1 -0.3
H -2.6 0.9 1.1

Bond lengths, start to saddle to product (Å; atoms in order): C1-H13 1.09, 1.66, 3.43; S2-P3 2.09, 2.17, 3.52; C7-H13 2.96, 1.17, 1.08